Loss of chloromethane: 4 computed examples (electronic energies, gas phase; products apart; closed-shell steps only; machine-learned potential)

(barrier, reaction energy; kJ/mol)
CCC(Cl)(CC)OC | CCC(=O)CC.CCl | 296 ± 2 | 15 ± 2
CS(=O)(=O)OCC(O)CCl | CCl.CS(=O)(=O)OCC=O | 387 ± 9 | 78 ± 3
CCC(Cl)(CC)OC | C=C(CC)OC.CCl | 395 ± 2 | 106 ± 2
O=C(CC(O)CCl)OO | CCl.O=CCC(=O)OO | 399 ± 3 | 79 ± 3